Easiest reactions found, calculated (electronic energies, gas phase; relative to separate molecules; ±0.03 eV)

From C=NC(O)=S.NNC1(O)CN1

| product | barrier (eV) | reaction energy (eV) | kind |
|---|---|---|---|
| NNC1(O)C[NH+]1C/N=C(/O)[S-] | 0.06 | -0.71 | addition |